Isomers, calculated energies in kcal/mol (gas phase, electronic energies; best shapes found; machine-learned potential, ±0.6 kcal/mol)

CNC(=O)C=C(C)C < C/N=C(/O)C=C(C)C < C=N/C(O)=C\C(C)C < C=C(C)/C=C(/O)NC < CN1C(O)=CC1(C)C < C/N=C1/OC1C(C)C
0.0, 13.9, 24.9, 26.1, 37.7, 41.0

C/N=C/CCc1ccccc1 < C=CN(C)C1C=CC=CC1=C < CN1[C@H]2C=C[C@@H]3C(=C2)CC[C@@H]31
0.0, 39.2, 43.7

C=CC(C)C/C(C=O)=N/C < CN/C(C=O)=C\C1CCC1 < C/N=C(\C=O)CC1CCC1
0.0, 2.0, 4.6

C/N=C(/CCC#N)c1cccs1 < C=N/C(CCC#N)=C1\CC=CS1 < [CH2-]/[NH+]=C(/CCC#N)c1cccs1 < CN1C2=NC3C=CSC3=C1CC2
0.0, 20.8, 27.3, 75.0

C/N=C1/CNC(O)C1 < CN/C(=C/N)CC=O < C/N=C(/CN)CC=O < C/N=C(\C=C/O)CN < C=NC1(CN)CCO1 < CNC1(CC=O)CN1 < C=N[C@]1(CN)C[C@@H]1O
0.0, 7.7, 8.2, 13.4, 20.3, 22.3, 28.1

C/N=C(/CCl)Cc1ccco1 < C/N=C1\C[C@]2(C=CCO2)[C@H]1Cl < C=N[C@]1(CCl)C[C@]12CC=CO2
0.0, 23.9, 27.6

C#CCC/C(CF)=N\C < C#CCC/C(=C\F)NC < C=C=CN(C)C(=C)CF
0.0, 2.8, 6.4

ClC1=CC=COC1Cl < C=C/C=C(/Cl)C(=O)Cl < C=C1C=C(Cl)C(Cl)O1 < ClC1=C(Cl)[C@H]2C[C@H]2O1 < ClC1=C[C@H]2C[C@]1(Cl)O2
0.0, 0.7, 1.6, 20.5, 36.0

C/N=C\CC(C)C < CN[C@@H]1C[C@H](C)C1 < [CH2-]/[NH+]=C\CC(C)C < CN[C]CC(C)C
0.0, 7.8, 29.4, 30.4

CC/C(=N/C)c1ccncc1 < C/C=C(/NC)c1ccncc1 < C=N/C(CC)=C1/C=CN=CC1
0.0, 1.1, 29.9